[1,5] hydrogen shift, calculated reaction energy and barrier (gas phase, electronic energies; closed-shell steps only; machine-learned potential, ±0.6 kcal/mol)

reaction energy, barrier in kcal/mol
N/N=C(/N)C=O | N=N/C(N)=C\O | +10 | 14
NC(=O)C(O)/C=C\C(=O)CO | NC(=O)/C(O)=C\C=C(/O)CO | +6 | 38
C=CC(O)/C=C\C(=O)C(=O)OC | C=C/C(O)=C\C=C(/O)C(=O)OC | -11 | 30
CN(C)C(=O)/C=C/CO | CN(C)/C(O)=C/C=C/O | +16 | 68
CC1NC=NC(=C=O)O1 | CC1N=CN=C(C=O)O1 | -17 | 56
O=C(/C=C/CO)C(F)F | O/C=C/C=C(\O)C(F)F | 0 | 62